Computed reactant, transition state and product (gas phase, electronic energies; ±0.5 kcal/mol)

O=C1O[C@@H]2C[C@]12F → O=C=C(F)CC=O

Reactant (Å):
O 1.414 1.472 1.559
C 0.696 0.956 0.776
O -0.556 1.381 0.343
C -0.586 0.342 -0.672
C -0.626 -0.979 0.020
C 0.682 -0.241 -0.137
F 1.755 -0.777 -0.723
H -0.915 0.604 -1.662
H -0.688 -1.836 -0.638
H -1.105 -1.069 0.985

Transition state (Å), 24.9 kcal/mol above it:
O 1.601 1.710 1.079
C 0.895 0.865 0.704
O -0.837 1.324 0.449
C -0.851 0.467 -0.513
C -0.626 -0.922 -0.085
C 0.758 -0.358 0.048
F 1.845 -1.100 -0.205
H -0.931 0.766 -1.555
H -0.648 -1.652 -0.888
H -1.133 -1.246 0.818

Product (Å), at 0.2 kcal/mol:
O 2.062 1.615 0.861
C 1.561 0.622 0.516
O -2.066 1.140 0.225
C -1.200 0.606 -0.418
C -0.514 -0.675 -0.001
C 0.959 -0.487 0.117
F 1.749 -1.549 -0.184
H -0.842 1.039 -1.368
H -0.666 -1.400 -0.805
H -0.974 -1.057 0.910

Changing bonds at start, saddle and product (Å; atoms numbered as listed): C2-O3 1.39, 1.81, 3.68; C4-C6 1.50, 1.89, 2.48